Addition, calculated (electronic energies, gas phase; relative to separate molecules; closed-shell steps only)

reaction energy, barrier in kcal/mol
CBC.ClCc1ccco1 → CB(C)C1C=C(CCl)OC1: -15.5 ± 0.7, 13.3 ± 0.7
CC(=O)CC=O.c1c[nH]cn1 → C[C@](O)(CC=O)[C@H]1C=NC=N1: -0.4 ± 0.8, 40.5 ± 0.8
Br.C#CC=O → C=C=COBr: +22.9 ± 0.4, 43.2 ± 2.0
C=C1CCP1.CC(=O)CO → C=C(CO)OCC1CCP1: -2.1 ± 0.7, 43.9 ± 0.7
BO.O=Cc1ccco1 → OBC1C=CO/C1=C/O: -5.4 ± 0.6, 44.3 ± 0.7
C=CN(C)C.O=CC(=O)O → CN(C)CCOC(=O)C=O: -9.8 ± 0.7, 45.2 ± 0.7
C=CC(=C)C.COC(=O)C=O → C=C=C(C)CC(O)(C=O)OC: +10.3 ± 0.4, 46.0 ± 0.5
CN.O=[N+]([O-])c1ccco1 → CN[N+]([O-])(O)c1ccco1: +23.4 ± 0.7, 46.2 ± 0.7
CC(=O)Cc1ccco1.O=CO → CC(=O)C[C@H]1C=C[C@H](C(=O)O)O1: -6.4 ± 0.5, 49.3 ± 0.5
O=C(O)Cc1ccco1.c1ccoc1 → O=C(O)CC1(c2ccco2)C=CCO1: -5.4 ± 0.6, 50.9 ± 0.6
CNC.Clc1ccco1 → CN(C)C1CC=C(Cl)O1: -11.8 ± 0.6, 51.4 ± 0.7
C=CC=O.CO → COC(C)C=O: -15.4 ± 0.2, 56.2 ± 0.2
Nc1ccccc1.O=CCF → N=C1C=CC=CC1OCCF: +22.2 ± 0.8, 59.4 ± 0.8
Br.C=O → COBr: +19.5 ± 0.3, 82.8 ± 0.3
C#N.NCc1ccco1 → N=Cc1ccc(CN)o1: -14.1 ± 0.6, 91.0 ± 0.7